Computed reactant, transition state and product (electronic energies, gas phase; machine-learned potential, ±3 kJ/mol)

NC(=O)c1ccnc(O)c1 → NC(=O)c1cc[nH]c(=O)c1 (hydrogen shift)

Start (Å)
O 0.259 3.274 0.131
C -0.031 1.978 0.348
N -0.942 1.703 1.268
C -1.229 0.412 1.481
C -0.638 -0.626 0.786
C 0.320 -0.310 -0.183
C 0.643 1.014 -0.404
C 1.036 -1.347 -0.999
N 0.382 -2.534 -1.144
O 2.131 -1.138 -1.476
H -0.295 3.778 0.738
H -1.964 0.213 2.250
H -0.889 -1.650 1.023
H 1.390 1.291 -1.131
H -0.606 -2.588 -0.983
H 0.791 -3.190 -1.785

Saddle point (Å), 161 kJ/mol above the start
O 0.197 3.347 0.186
C 0.109 2.067 0.200
N -0.825 1.773 1.135
C -1.190 0.524 1.437
C -0.610 -0.529 0.763
C 0.363 -0.253 -0.221
C 0.748 1.039 -0.515
C 1.041 -1.354 -0.992
N 0.342 -2.520 -1.090
O 2.145 -1.208 -1.473
H -0.748 3.056 1.136
H -1.929 0.390 2.212
H -0.872 -1.542 1.028
H 1.508 1.238 -1.253
H -0.648 -2.531 -0.932
H 0.726 -3.216 -1.704

Product (Å), 6 kJ/mol from the start
O 0.426 3.357 -0.054
C 0.164 2.184 0.146
N -0.793 1.829 1.098
C -1.162 0.554 1.404
C -0.607 -0.499 0.757
C 0.385 -0.230 -0.238
C 0.760 1.045 -0.524
C 1.057 -1.337 -1.002
N 0.350 -2.501 -1.088
O 2.160 -1.205 -1.489
H -1.213 2.607 1.581
H -1.900 0.447 2.184
H -0.879 -1.504 1.036
H 1.522 1.241 -1.264
H -0.640 -2.506 -0.929
H 0.728 -3.200 -1.703

Bond lengths, start to saddle to product (Å; atoms in order): O1–H11 0.96, 1.37, 2.43; N3–H11 2.24, 1.29, 1.01


C/C=C(\S)C#N → C[C@@H]1S[C@@H]1C#N

Start (Å)
C 0.487 -1.124 1.220
C -0.470 -0.436 0.309
N -1.911 1.645 -2.082
C -1.136 1.150 -1.376
C -0.143 0.548 -0.542
S 1.491 1.214 -0.657
H 0.393 -0.739 2.237
H 0.279 -2.191 1.256
H 1.518 -0.978 0.899
H -1.511 -0.732 0.341
H 1.331 1.742 -1.873

Saddle point (Å), 247 kJ/mol above the start
C 0.607 -0.965 1.056
C -0.055 -0.648 -0.222
N -2.369 1.841 -0.732
C -1.322 1.352 -0.780
C -0.001 0.711 -0.828
S 1.319 1.756 -0.226
H 0.614 -0.078 1.702
H 0.112 -1.796 1.556
H 1.658 -1.237 0.922
H -0.496 -1.431 -0.824
H 0.264 0.595 -1.890

Product (Å), -2 kJ/mol from the start
C 0.320 -0.748 1.075
C 0.662 -0.420 -0.350
N -2.159 1.707 0.089
C -1.259 1.215 -0.446
C -0.154 0.571 -1.114
S 1.519 1.139 -0.704
H -0.026 0.138 1.602
H -0.468 -1.501 1.103
H 1.192 -1.141 1.592
H 1.026 -1.243 -0.951
H -0.325 0.381 -2.163

Changing bonds at start, saddle and product (Å; atoms numbered as listed): S6–H11 1.34, 2.29, 2.47; C2–S6 2.74, 2.77, 1.81; C5–H11 2.32, 1.10, 1.08


C=[N+]([O-])[O-].CN(C)C1CS1 → CN(C)C([S-])CC[N+](=O)[O-]

Start (Å)
C 1.026 -1.343 -0.030
S 1.586 -1.506 -1.775
C 1.374 -0.026 -0.554
N 0.456 0.989 -0.806
C 0.945 1.931 -1.788
C -0.922 0.596 -1.063
H 1.718 -1.766 0.685
H -0.018 -1.582 0.157
H 2.360 0.352 -0.320
H 1.954 2.250 -1.528
H 0.972 1.484 -2.793
H 0.294 2.804 -1.806
H -1.523 1.503 -1.107
H -1.318 -0.023 -0.262
H -1.004 0.062 -2.020
C -0.808 -1.144 3.076
N -1.653 -0.898 2.084
O -2.287 0.210 2.018
O -1.825 -1.774 1.151
H -0.696 -0.387 3.829
H -0.326 -2.104 3.087

Saddle point (Å), 62 kJ/mol above the start
C 0.765 -1.357 0.301
S 1.717 -1.317 -1.667
C 1.183 -0.122 -0.343
N 0.222 0.887 -0.647
C 0.794 1.872 -1.541
C -1.050 0.404 -1.156
H 1.509 -1.922 0.830
H -0.178 -1.821 0.068
H 2.058 0.335 0.108
H 1.725 2.253 -1.119
H 1.012 1.451 -2.534
H 0.097 2.703 -1.651
H -1.696 1.265 -1.318
H -1.540 -0.235 -0.427
H -0.929 -0.141 -2.102
C -0.165 -0.910 2.329
N -1.469 -0.642 2.012
O -1.902 0.535 2.048
O -2.194 -1.589 1.589
H 0.349 -0.093 2.810
H -0.004 -1.928 2.647

Product (Å), -104 kJ/mol from the start
C 0.579 -1.349 0.756
S 1.721 -1.391 -1.769
C 1.068 -0.440 -0.368
N 0.006 0.554 -0.651
C 0.560 1.693 -1.359
C -1.094 0.004 -1.431
H 1.401 -2.016 1.019
H -0.240 -1.982 0.418
H 1.884 0.160 0.054
H 1.356 2.141 -0.763
H 0.978 1.400 -2.332
H -0.221 2.441 -1.510
H -1.875 0.763 -1.508
H -1.516 -0.865 -0.931
H -0.766 -0.303 -2.431
C 0.177 -0.582 2.004
N -1.208 -0.014 1.969
O -1.379 1.095 2.459
O -2.107 -0.720 1.535
H 0.822 0.270 2.190
H 0.158 -1.229 2.883

Bond lengths, start to saddle to product (Å; atoms in order): C1–S2 1.84, 2.19, 2.77; C1–C16 3.61, 2.28, 1.52